Calculated reactions (gas phase, no zero-point energy; relative to separate molecules; closed-shell steps only)

product, barrier (kcal/mol)

C/C(=C/[C@@H](C)N)[C@H](C)Cl
C/C=C(C)/C=C(\C)N.Cl	42.8 ± 0.6  (loss of hydrogen chloride)
C=C/C(C)=C\C(C)N.Cl	48.5 ± 0.7  (loss of hydrogen chloride)
C/C=C/C(C)=C(\C)Cl.N	54.2 ± 0.7  (loss of ammonia)
C[C@H]([C@H]1N[C@@H]1C)[C@H](C)Cl	81.0 ± 0.6
C.C/C(N)=C/C(C)=C/Cl	81.3 ± 0.6  (loss of methane)

C=C(Cl)[SiH](C)CCC
C=C[Si](C)(Cl)CCC	55.4 ± 0.6
C#C[SiH](C)CCC.Cl	63.6 ± 0.6  (loss of hydrogen chloride)
CCC[Si@@]1(C)C[C@H]1Cl	77.5 ± 2.1
C=C=[Si](C)CCC.Cl	82.5 ± 2.1  (loss of hydrogen chloride)
C[C@@H]1C[Si@@H](C)[C@]1(C)Cl	101.5 ± 0.6

C=C(C)C(CF)C(C)(C)F
C=C(C)C(CF)C(=C)C.F	56.4 ± 0.7  (loss of hydrogen fluoride)
C=C(C)C(CF)=C(C)C.F	57.1 ± 0.7  (loss of hydrogen fluoride)
C=C(C)C(=C)C(C)(C)F.F	61.7 ± 0.7  (loss of hydrogen fluoride)

COC1(CCl)ON=CCC1=S
C=O.SC1=C(CCl)ON=CC1	45.4 ± 0.8  (loss of formaldehyde)
COC1(CCl)[OH+]N=CC=C1[S-]	49.0 ± 0.8  (hydrogen shift)
CO/C(CCl)=C1\CC(N=O)S1	55.0 ± 2.2  ([3,3] sigmatropic shift)
COC1(CCl)ON=CC=C1S	58.5 ± 0.8  ([1,3] hydrogen shift)
CO/C(=C\Cl)C(=S)CCN=O	68.1 ± 0.8
CO.S=C1CC=NO/C1=C\Cl	69.3 ± 0.8  (loss of methanol)
COC([O-])(CCl)C(=S)CC#[NH+]	73.5 ± 0.8
CO/N=C\CC(=S)C(=O)CCl	73.8 ± 0.8
COC1(CCl)OC(=N)CC1=S	85.3 ± 0.8

CCC1=N[C][C@@H](C)[C@]1(C)O
CC=C=N/C(CC)=C(\C)O	14.7 ± 2.1  (ring opening)
CCC1=NC=C(C)C1(C)O	16.0 ± 2.1  ([1,2] hydrogen shift)
CCC1=C(C)C(C)=C=N1.O	61.0 ± 2.1  (loss of water)

N[C@@H]1N[Si@@H]1[C@@H](N)F
N=C[Si@H](N)[C@@H](N)F	21.1 ± 0.5

CC1NSCO1.N=C1C=COC1
C[C@@H]1OCSN1[C@@H]1CC(=N)CO1	48.6 ± 0.8  (addition)
CC=N.N=C1COCC1SC=O	56.0 ± 2.2
C[C@@H]1OCSN1[C@@H]1COCC1=N	71.6 ± 0.9  (addition)

C[C@@H]1[C@H]2C[C@@H]1O[C@@H]2C
C=C[C@@H]1C[C@H](O)[C@@H]1C	64.3 ± 0.3

CCC1(CF)CC=C1[SiH3]
C=C/C([SiH3])=C(/CC)CF	36.0 ± 0.6  (ring opening)
C=C.FCC1=C([SiH3])CC1	60.6 ± 0.6  (loss of ethylene)
CCC1(F)CC=C([SiH3])C1	68.3 ± 0.6

COC(C)P(C=O)[SiH2]C
C/C=P\C=O.CO[SiH2]C	30.2 ± 0.6
C=COC.C[SiH2]/P=C/O	48.8 ± 0.6
COC(C)P=C=O.C[SiH3]	53.4 ± 0.6
CO[C@@H](C)P1CO[Si@H]1C	59.4 ± 0.6
C=CP(C=O)[SiH2]C.CO	69.2 ± 0.6  (loss of methanol)

C=C(CO)C(C)(C=O)CC
C=C1CO[C@@H](O)[C@@]1(C)CC	36.5 ± 0.4
CC[C@@](C)(C=O)[C@]1(C)CO1	68.6 ± 0.4
CCC1(C)COC/C1=C\O	74.8 ± 2.0
CCC1(C)COC/C1=C/O	75.4 ± 2.0

CCC/C(C#N)=C\CO
CCC[C@@H](C#N)[C@H]1CO1	72.3 ± 0.6
C=C=C(C#N)CCC.O	76.5 ± 0.6  (loss of water)
C=C(C#N)CCC.C=O	90.3 ± 0.7  (loss of formaldehyde)
N=C1CCC/C1=C\CO	90.9 ± 2.1
N#C[C@@H]1CCC[C@@H]1CO	97.5 ± 0.7